Calculated reactions, lowest barriers found (electronic energies, gas phase; relative to separate molecules; ±0.5 kcal/mol)

Reactions of C1=C[C@H]2C[C@@H]1C2.C=C=CC#CO

| product | barrier (kcal/mol) | reaction energy (kcal/mol) |
|---|---|---|
| C=C=CC(=C=O)[C@@H]1C[C@H]2C[C@@H]1C2 | 8.7 | -69.9 |